Calculated reactions (electronic energies, gas phase; from a machine-learned potential, ±0.7 kcal/mol)

Reactions of CC12CSC(=C(Cl)C1)O2

| product | barrier (kcal/mol) |
|---|---|
| C[C@]12CS[C@](Cl)([C]O1)C2 | 9 |